Calculated reaction path (gas phase, electronic energies; from a machine-learned potential, ±0.5 kcal/mol)

[NH2+]=C1C[SiH-][SiH2]CO1 → N[C@@]12C[Si@@H]1[SiH2]CO2 (ring closure (ring of 3))

Reactant (Å):
N 0.8 -1.3 -1.2
C 0.6 -0.9 0.1
C 1.7 -0.3 0.8
Si 1.2 1.6 0.4
Si -1.2 1.5 0.4
C -1.7 -0.4 0.1
O -0.5 -1.1 0.7
H -0.1 -1.4 -1.7
H 1.6 -0.9 -1.7
H 1.6 -0.4 1.9
H 2.7 -0.5 0.5
H 1.3 1.5 -1.1
H -1.9 2.3 -0.6
H -1.8 1.8 1.7
H -2.5 -0.7 0.7
H -1.9 -0.6 -0.9

Transition state (Å), 3.7 kcal/mol above it:
N 0.8 -1.4 -1.3
C 0.6 -0.7 -0.0
C 1.7 -0.3 0.8
Si 0.9 1.4 0.2
Si -1.3 1.4 0.5
C -1.7 -0.4 0.2
O -0.5 -1.1 0.7
H 0.3 -1.0 -2.0
H 1.8 -1.4 -1.5
H 1.6 -0.5 1.9
H 2.7 -0.4 0.4
H 1.4 1.7 -1.2
H -2.0 2.3 -0.5
H -1.8 1.8 1.8
H -2.5 -0.8 0.9
H -2.0 -0.7 -0.8

Product (Å), at 0.3 kcal/mol:
N 0.8 -1.5 -1.3
C 0.6 -0.6 -0.2
C 1.7 -0.1 0.7
Si 0.7 1.3 -0.1
Si -1.5 1.5 0.6
C -1.7 -0.4 0.3
O -0.5 -1.0 0.6
H 1.1 -1.0 -2.1
H 1.4 -2.2 -1.1
H 1.6 -0.3 1.8
H 2.7 -0.2 0.3
H 1.4 2.0 -1.2
H -2.3 2.4 -0.2
H -1.6 1.8 2.0
H -2.5 -0.9 0.9
H -2.0 -0.6 -0.8

Changing bonds at start, saddle and product (Å; atoms numbered as listed): C2-Si4 2.60, 2.10, 1.89


C=CCCN=[N+]=[N-] → C1CN2N=NCC12

Reactant (Å):
C -1.0 -0.7 0.9
N -0.2 -1.8 0.4
N -0.3 -1.9 -0.8
N -0.3 -2.1 -2.0
C -0.7 0.6 0.2
C 0.8 1.0 0.3
C 1.5 1.2 -0.8
H -0.7 -0.7 2.0
H -2.1 -0.9 0.9
H -1.0 0.6 -0.8
H -1.3 1.4 0.7
H 1.2 1.1 1.3
H 2.6 1.4 -0.7
H 1.1 1.0 -1.8

Transition state (Å), 36.6 kcal/mol above it:
C -1.2 -0.6 0.9
N 0.1 -1.3 0.6
N 0.1 -1.7 -0.6
N 0.6 -1.4 -1.6
C -0.8 0.8 0.4
C 0.7 0.6 0.2
C 1.2 0.5 -1.1
H -1.3 -0.6 2.0
H -2.0 -1.0 0.4
H -1.3 1.1 -0.5
H -1.0 1.6 1.2
H 1.4 0.7 1.0
H 2.3 0.5 -1.2
H 0.6 0.9 -1.9

Product (Å), at 2.3 kcal/mol:
C -1.2 -0.6 1.0
N 0.2 -1.0 0.5
N 0.1 -1.7 -0.7
N 0.7 -1.1 -1.6
C -0.9 0.8 0.4
C 0.6 0.4 0.2
C 1.2 0.3 -1.1
H -1.2 -0.6 2.1
H -2.0 -1.1 0.5
H -1.4 1.0 -0.5
H -1.0 1.7 1.1
H 1.3 0.8 1.0
H 2.3 0.2 -1.1
H 0.9 1.0 -1.9

Changing bonds at start, saddle and product (Å; atoms numbered as listed): N2-C6 2.99, 1.96, 1.50; N4-C7 3.90, 2.13, 1.49